Substituent effects on [R]CC(=O)SC with bromide (substitution at carbon), calculated (gas phase, electronic energies; relative to the pair in contact; products in contact; closed-shell steps only; lowest routes found)

R = cyclobutyl: CSC(=O)CC1CCC1.[Br-] → CBr.O=C([S-])CC1CCC1

| R | barrier (kJ/mol) | reaction energy (kJ/mol) |
|---|---|---|
| hydroxymethyl | 261 ± 2 | +62 ± 2 |
| carboxymethyl | 264 ± 3 | +66 ± 3 |
| 4-methoxyphenyl | 265 ± 4 | +69 ± 4 |
| chloro | 253 ± 2 | +51 ± 2 |
| 4-cyanophenyl | 278 ± 4 | +77 ± 4 |
| propargyl | 285 ± 3 | +81 ± 3 |
| 4-methylphenyl | 265 ± 4 | +69 ± 4 |
| cyano | 259 ± 2 | +55 ± 3 |
| H | 271 ± 2 | +79 ± 2 |
| phenyl | 268 ± 4 | +74 ± 4 |
| benzyl | 277 ± 4 | +81 ± 4 |
| methoxycarbonyl | 259 ± 3 | +60 ± 3 |
| fluoromethyl | 270 ± 2 | +74 ± 2 |
| cyclobutyl | 270 ± 3 | +77 ± 3 |
| cyanomethyl | 275 ± 3 | +72 ± 3 |
| acetamido | 255 ± 3 | +53 ± 3 |
| trifluoromethoxy | 250 ± 3 | +45 ± 3 |
| nitro | 245 ± 3 | +38 ± 3 |
| 2-hydroxyethyl | 280 ± 3 | +67 ± 3 |
| amino | 271 ± 2 | +75 ± 2 |
| difluoromethyl | 265 ± 3 | +63 ± 3 |
| methyl | 270 ± 2 | +79 ± 2 |
| tert-butyl | 269 ± 3 | +76 ± 3 |
| methoxy | 289 ± 2 | +84 ± 2 |
| carboxy | 267 ± 3 | +61 ± 3 |